Isomers, calculated energies in kcal/mol (gas phase, no zero-point energy; best shapes found)

| isomer | energy |
|---|---|
| O=c1nc2c(c[nH]1)SSN2 | 0.0 |
| N=CC(=S)c1nc(=O)s[nH]1 | 20.3 ± 0.7 |
| N=CC1=C(N=C=O)NSS1 | 29.4 ± 0.7 |
| N=C=C1SSN/C1=N/C=O | 45.5 ± 0.7 |

| isomer | energy |
|---|---|
| C=CCC(C)C[O+]=C | 0.0 |
| C=CC/C=C/C[OH+]C | 6.3 ± 0.3 |
| [CH2+][C@H]1C[C@H]1CCOC | 13.3 ± 0.3 |

| isomer | energy |
|---|---|
| NC1=CC(=S)C=C1 | 0.0 |
| N=C1C=CC(S)=C1 | 6.1 ± 0.6 |
| NC1=C=C(S)C=C1 | 59.5 ± 0.6 |

| isomer | energy |
|---|---|
| FC(F)C1CN=NN1 | 0.0 |
| [N-]=[N+]=CC(N)C(F)F | 6.0 ± 0.6 |
| F[C@H]1CN=NN[C@@H]1F | 8.6 ± 0.6 |
| FC(F)C1CN=[NH+][N-]1 | 15.2 ± 0.6 |
| FC(F)C1C=[NH+][N-]N1 | 31.8 ± 0.6 |